Computed reactions and their energies (gas phase, electronic energies; relative to the pair in contact; products in contact; from a machine-learned potential)

reaction, reaction energy (kcal/mol)
CC(=O)[O-].O=C(F)Cc1ccco1 -> CC(=O)O.[O-]/C(F)=C/c1ccco1 | +2.0 ± 0.9
CC(=O)[O-].O=C(F)Cc1ccco1 -> C=C([O-])F.CC(=O)Oc1ccco1 | +27.9 ± 0.9
CC(=O)[O-].O=C(F)Cc1ccco1 -> CC(=O)OCc1ccco1.[C-]#[O+].[F-] | +26.1 ± 0.9
O=C(F)CS.[Cl-] -> O=C(F)CCl.[SH-] | +27.4 ± 0.4
O=C(F)CS.[Cl-] -> C=S.O=CF.[Cl-] | +25.0 ± 0.4
O=C(F)CS.[Cl-] -> O=CF.[S-]CCl | +29.1 ± 0.4
O=C(F)CS.[Cl-] -> [O-]C(F)(S)CCl | +28.5 ± 0.4
C=C[O-].CS(=O)CC(=O)F -> C=CO.CS(=O)/C=C(\[O-])F | -8.4 ± 0.7
C=C[O-].CS(=O)CC(=O)F -> CS(=O)/C=C(\F)OCC[O-] | +38.2 ± 0.7